Lowest calculated barriers found (electronic energies, gas phase; closed-shell steps only; machine-learned potential)

Reactant: CC#C[CH-]C#N
Product: CC1=[C-]C1C#N
Barrier: 57 ± 1 kcal/mol
Reaction energy: 23 ± 1 kcal/mol

Reactant: CC#C[CH-]C#N
Product: C=C=C=C[C-]=N
Barrier: 58 ± 1 kcal/mol
Reaction energy: 47 ± 1 kcal/mol

Reactant: CC#C[CH-]C#N
Product: C=C/[C-]=C/C#N
Barrier: 60 ± 1 kcal/mol
Reaction energy: 7 ± 1 kcal/mol

Reactant: CC#C[CH-]C#N
Product: CC#CC1[C-]=N1
Barrier: 66 ± 1 kcal/mol
Reaction energy: 47 ± 1 kcal/mol

Reactant: CC#C[CH-]C#N
Product: CC#C[C-]=C=N
Barrier: 90 ± 1 kcal/mol
Reaction energy: 27 ± 1 kcal/mol

Reactant: CC#C[CH-]C#N
Product: [C-]#CC(C)C#N
Barrier: 96 ± 2 kcal/mol
Reaction energy: 15 ± 1 kcal/mol